[1,3] hydrogen shift, calculated barrier and reaction energy (electronic energies, gas phase; closed-shell steps only; ±3 kJ/mol)

(barrier, reaction energy; kJ/mol)
CN1[C@@H]2SCN(O)[C@@]21S>>CN1C2SC[NH+](O)C21[S-]  130  37
CC(=O)NC(OC(C)=O)C(=O)O>>C=C(O)NC(OC(C)=O)C(=O)O  296  109
C[C@@H]1C[C@]1(N)[SiH3]>>C[C@@H]1[CH-][C@]1([NH3+])[SiH3]  296  292
NCC(N)C(=O)O>>N[CH-]C([NH3+])C(=O)O  307  277
CC#CC(NN(C)C)C(=O)O>>CC#CC(NN(C)C)=C(O)O  308  57
CC(NC1CCC1)C(=O)O>>CC(NC1CCC1)=C(O)O  333  87